Calculated start, saddle point and product (gas phase, electronic energies; from a machine-learned potential, ±3 kJ/mol)

C[C@@H](CN)[C@](C)(C#N)CCl → C[C@H]1CNC(=N)[C@]1(C)CCl

Start (Å)
C 0.45 -0.03 -1.99
C 0.56 -0.29 -0.49
C 1.65 0.64 0.05
N 1.90 0.53 1.49
C -0.82 -0.14 0.24
C -1.99 -0.65 -0.62
C -1.05 1.28 0.54
N -1.18 2.41 0.73
C -0.77 -0.95 1.54
Cl -2.24 -0.77 2.53
H 1.44 -0.08 -2.44
H 0.05 0.96 -2.18
H -0.17 -0.76 -2.50
H 0.87 -1.33 -0.33
H 2.56 0.43 -0.52
H 1.36 1.67 -0.19
H 1.87 1.43 1.94
H 2.81 0.13 1.68
H -1.79 -1.68 -0.93
H -2.91 -0.63 -0.05
H -2.12 -0.04 -1.51
H 0.07 -0.64 2.15
H -0.68 -2.01 1.29

Saddle point (Å), 261 kJ/mol above the start
C 0.58 -0.45 -2.01
C 0.72 -0.44 -0.49
C 1.70 0.68 -0.04
N 1.19 1.16 1.25
C -0.62 -0.21 0.31
C -1.88 -0.10 -0.52
C -0.35 1.09 1.03
N -0.82 2.23 1.19
C -0.71 -1.37 1.31
Cl -2.04 -1.19 2.48
H 1.57 -0.59 -2.46
H 0.18 0.50 -2.37
H -0.06 -1.25 -2.35
H 1.13 -1.40 -0.18
H 2.73 0.33 0.02
H 1.64 1.52 -0.73
H 0.67 2.28 1.42
H 1.55 0.65 2.06
H -2.09 -1.03 -1.05
H -2.72 0.12 0.13
H -1.80 0.71 -1.23
H 0.20 -1.46 1.89
H -0.89 -2.30 0.77

Product (Å), -34 kJ/mol from the start
C 0.58 0.11 -2.04
C 0.69 -0.55 -0.67
C 1.84 0.09 0.14
N 1.17 1.19 0.80
C -0.54 -0.29 0.24
C -1.88 -0.25 -0.47
C -0.19 1.04 0.89
N -1.07 1.82 1.39
C -0.52 -1.41 1.30
Cl -1.75 -1.25 2.57
H 1.50 -0.05 -2.60
H 0.41 1.18 -1.94
H -0.24 -0.32 -2.62
H 0.86 -1.62 -0.79
H 2.28 -0.62 0.85
H 2.63 0.44 -0.51
H -0.63 2.65 1.79
H 1.66 1.86 1.36
H -2.09 -1.21 -0.94
H -2.67 -0.04 0.26
H -1.91 0.53 -1.22
H 0.44 -1.45 1.81
H -0.70 -2.36 0.81

Changing bonds at start, saddle and product (Å; atoms numbered as listed): N4-H17 1.01, 1.24, 2.52; N4-C7 3.19, 1.56, 1.38; N8-H17 3.43, 1.50, 1.02